[3,3] sigmatropic shift, calculated reaction energy (electronic energies, gas phase; closed-shell steps only; ±3 kJ/mol)

reaction energy in kJ/mol
C=C=COc1conn1 → C#CCC1ON=NC1=O: -41
C=CCNC(C)=S → C=CCSC(C)=N: +23
C=C1CNC(=S)CC1O → C=C1CSC(=N)CC1O: +22
C/C(N)=C(/C)SSC#N → CC(=S)C(C)(N)N=C=S: +15
C=C[C@@](O)(Cl)[C@@](N)(S)C1=CC1 → N/C(S)=C1\CC1C/C=C(\O)Cl: -79
CP(C)C1=CCOC1=N → C=CC1(P(C)C)NC1=O: +142
O=N[C@@](O)(ON=S)[C@@H]1ONS1 → O=NSO/N=C(/O)C1ONS1: -49
C=C1C(CC)=C=CSP1C#N → CCC1=C(C=S)C/C1=P\C#N: -6
C=N[C@@H]1C(=C)[C@@H]1F → F/C=C1/C=NCC1: -204
C=C1CNC(=S)CC1O → C=C1NC/C(=C\O)CS1: +77
C#CC(=S)N(C)N=C=C=C → C#C/C(=N\C)SC(=C)C#N: -208
C[C@@H](O)[C@@H](C/C=N\S)C(F)=S → C=CN(S)S/C(F)=C/C(C)O: +101